Easiest reactions found, calculated (gas phase, electronic energies; products apart; ±0.6 kcal/mol)

reaction, reaction energy, barrier (kcal/mol)
C#C[C@]1(O)NC[C@@H]1C>>C#CC(=O)C(C)CN  -14  38
C#C[C@]1(O)NC[C@@H]1C>>C=C=C(O)NCC=C  2  47
C#C[C@]1(O)NC[C@@H]1C>>CC1CNC=C=C1O  -5  54
C#C[C@]1(O)NC[C@@H]1C>>C#CC1=NCC1C.O  12  57
C#C[C@]1(O)NC[C@@H]1C>>C=C1O[C@]12NC[C@@H]2C  4  76
C=CCOC(C=C)OC>>C=CCO/C=C\C.C=O  12  49